Loss of ethanol, calculated (gas phase, no zero-point energy; products apart; closed-shell steps only; ±3 kJ/mol)

barrier, reaction energy in kJ/mol
C=C(SC)C(O)(CC)OCC>>C=C(SC)C(=O)CC.CCO  180  49
CCOC(PCO)C(C)=O>>CC(=O)/C=P/CO.CCO  229  61
CCOC(C)F>>C=CF.CCO  327  121
CCO[C@@H](O)O[C@@H](C)CC>>CCC(C)OC=O.CCO  176  4
CCON(NS)C(C)Cl>>C/C(Cl)=N\NS.CCO  225  -59
CCON(NS)C(C)Cl>>CC(Cl)/N=N\S.CCO  190  -59